Easiest reactions found, calculated (gas phase, electronic energies; reactants and products apart; closed-shell steps only; machine-learned potential)

From O=[N+]([O-])C(O)S

| product | barrier (kJ/mol) | reaction energy (kJ/mol) | kind |
|---|---|---|---|
| O=CS.O=NO | 88 ± 2 | 7 ± 2 |  |
| O=NO.OC=S | 91 ± 2 | 11 ± 2 |  |
| O=NOC(O)S | 214 ± 2 | -7 ± 2 | [1,2] shift of a group |

From CC(C)CC(=N)OCC1CC1

| product | barrier (kJ/mol) | reaction energy (kJ/mol) | kind |
|---|---|---|---|
| CC(C)CC#N.OCC1CC1 | 278 ± 3 | 45 ± 3 |  |
| C=C(C)COC(=N)CC(C)C | 306 ± 9 | -33 ± 3 |  |
| C1CCOC1.CC(C)CC#N | 405 ± 3 | -12 ± 3 |  |

From C=CO[SiH3].CC1C=C(S)C1

| product | barrier (kJ/mol) | reaction energy (kJ/mol) | kind |
|---|---|---|---|
| C[C@H]1CC(=S)[C@@H]1[C@H](C)O[SiH3] | 89 ± 3 | -136 ± 3 | addition |
| C[C@H]1CC(=S)[C@H]1[C@@H](C)O[SiH3] | 104 ± 3 | -131 ± 3 | addition |
| C[C@H]1CC(=S)[C@@H]1CCO[SiH3] | 118 ± 3 | -128 ± 3 | addition |
| C[C@H]1CC(=S)[C@H]1CCO[SiH3] | 124 ± 3 | -124 ± 3 | addition |
| C[C@H]1C=C(S[C@H](C)O[SiH3])C1 | 145 ± 3 | -103 ± 3 | addition |
| C[C@H]1C=C(S)[C@@H]1[C@H](C)O[SiH3] | 153 ± 3 | -108 ± 3 | addition |
| CC1=CC(S)(CCO[SiH3])C1 | 160 ± 3 | -97 ± 3 | addition |
| CC1=C[C@](S)([C@@H](C)O[SiH3])C1 | 164 ± 3 | -110 ± 3 | addition |
| CC1C=C(SCCO[SiH3])C1 | 237 ± 9 | -91 ± 3 | addition |

From CN(C)CC(=N)OC[SiH3]

| product | barrier (kJ/mol) | reaction energy (kJ/mol) | kind |
|---|---|---|---|
| CN(C)CC#N.OC[SiH3] | 290 ± 3 | 62 ± 3 |  |
| CN(C)/C=C(/N)OC[SiH3] | 305 ± 3 | 71 ± 3 | [1,3] hydrogen shift |
| CN(C)C=C=N.OC[SiH3] | 361 ± 3 | 183 ± 3 |  |
| CN(C)CC=N.O=C[SiH3] | 397 ± 3 | 123 ± 3 |  |
| CN(C)C.N#COC[SiH3] | 458 ± 3 | 127 ± 3 |  |

From C#CCOC(=N)Cc1ccncc1

| product | barrier (kJ/mol) | reaction energy (kJ/mol) | kind |
|---|---|---|---|
| C=C=CNC(=O)Cc1ccncc1 | 150 ± 4 | -80 ± 4 | [3,3] sigmatropic shift |
| C#CCO.N#CCc1ccncc1 | 272 ± 4 | 55 ± 4 |  |
| C#CC=O.N=CCc1ccncc1 | 369 ± 4 | 98 ± 4 |  |

From C=NC(S)/C(=C\F)CO

| product | barrier (kJ/mol) | reaction energy (kJ/mol) | kind |
|---|---|---|---|
| F/C=C1/COCNC1S | 231 ± 3 | -45 ± 3 |  |
| O/C=C1\[C@H](F)CN[C@H]1S | 265 ± 9 | -79 ± 3 |  |
| C=N[C@H]1S[C@@]1(CO)CF | 277 ± 3 | -28 ± 3 |  |
| C/N=C(S)/C(=C\F)CO | 288 ± 9 | -38 ± 3 |  |
| C=N[C@H](S)[C@@]1(CF)CO1 | 331 ± 3 | 46 ± 3 |  |